Loss of water, calculated (gas phase, no zero-point energy; products apart; closed-shell steps only; machine-learned potential)

(reaction energy; kcal/mol)
C[C@@H]1CCC[C@@H](CO)C1=N>>C=C1CCCC(C)C1=N.O  12.6 ± 0.7
C/C=C(\C)C(=C=CO)NS>>C#CC(=N/S)/C(C)=C/C.O  11.0 ± 0.7
C=C[C@@H](Cl)[C@](C)(N)O>>C=CC(Cl)C(=C)N.O  18.3 ± 0.6
CC(=O)[C@@H](C)C[C@H](C)CO>>C=C(C)CC(C)C(C)=O.O  10.6 ± 0.4
CO[C@@H]1C[C@@]1(O)[C@@H](C)CS>>COC1C/C1=C(\C)CS.O  22.0 ± 0.7
C[C@@H](/C=N/O)[C@@H]1S[C@H]1Cl>>C[C@@H](C#N)[C@@H]1S[C@H]1Cl.O  -30.5 ± 0.6
C=C(F)C(C)(O)O>>C=C(F)C(C)=O.O  6.6 ± 0.5
C[C@@H](O)N(C)[C@@H]1CO1>>C=CN(C)C1CO1.O  16.6 ± 0.6
C=C=NC(=C=S)CNO>>C=C=NC(=C=S)C=N.O  -27.6 ± 0.6
C/C=C(\CCO)CNC>>C=C/C(=C\C)CNC.O  13.9 ± 0.6
NC[C@@H]1C(=O)C[C@H]1O>>NCC1=CCC1=O.O  14.6 ± 0.6
C=C[C@@H](Cl)[C@](C)(N)O>>C=CC(Cl)C(C)=N.O  16.4 ± 0.6
C[C@@H](CO)[C@H](O)CO>>C=C(C)C(O)CO.O  11.9 ± 0.3
CC(O)(CBS)OCO>>C/C(=C/BS)OCO.O  16.4 ± 0.6
C[C@@H]1[C@@H](O)C[C@]1(C)N>>CC1=CCC1(C)N.O  15.3 ± 0.6
CC(CO)CC(C)(N)N>>C[C@@H]1CN[C@@](C)(N)C1.O  1.3 ± 0.6
CN/C=C(\C)C(O)(F)S>>CN/C=C(\C)C(F)=S.O  3.5 ± 0.6
CCC(=C=C(C)O)OCS>>C=C=C=C(CC)OCS.O  25.4 ± 0.7
C/C=C(\C(=O)O)C(C)=S>>C=CC(=C=O)C(C)=S.O  31.7 ± 0.6
C[C@@]1(Br)O[C@@H]1OC(O)(O)O>>C[C@@]1(Br)O[C@@H]1OC(=O)O.O  -2.4 ± 0.7
CCC[C@@](C)(O)[C@]1(O)CC1=S>>C=C(CCC)C1(O)CC1=S.O  16.0 ± 0.8
CCC(O)(OC)SC>>C/C=C(\OC)SC.O  17.5 ± 0.6
COC1(CCO)CN1>>C=CC1(OC)CN1.O  15.2 ± 0.6